Computed reactant, transition state and product (electronic energies, gas phase; machine-learned potential, ±0.6 kcal/mol)

C=C1N=CC1CF → C=C=N/C=C\CF (ring opening)

13
reactant, positions in Å
C -1.0 0.7 -1.7
C -0.3 -0.1 -1.0
N -0.2 -1.6 -1.0
C 0.6 -1.5 -0.0
C 0.7 -0.0 0.2
C 0.1 0.5 1.5
F 1.0 0.2 2.5
H -1.0 1.8 -1.6
H -1.6 0.3 -2.5
H 1.1 -2.4 0.5
H 1.6 0.4 -0.0
H -0.8 -0.0 1.7
H -0.1 1.6 1.4

13
transition state, 39.4 kcal/mol above the reactant
C -1.1 0.7 -1.7
C -0.7 -0.3 -0.9
N -0.5 -1.5 -0.6
C 0.7 -1.4 -0.1
C 1.0 -0.1 0.4
C 0.1 0.5 1.4
F 0.8 0.4 2.6
H -1.1 1.7 -1.5
H -1.5 0.4 -2.7
H 1.4 -2.3 -0.1
H 2.0 0.2 0.4
H -0.9 0.0 1.5
H -0.0 1.6 1.2

13
product, 1.9 kcal/mol relative to the reactant
C -1.9 0.3 -1.6
C -1.1 -0.6 -1.0
N -0.4 -1.4 -0.5
C 0.9 -1.3 -0.1
C 1.4 -0.3 0.7
C 0.6 0.8 1.2
F 0.9 0.9 2.6
H -2.5 1.0 -0.9
H -2.0 0.4 -2.6
H 1.6 -2.1 -0.5
H 2.4 -0.3 0.9
H -0.5 0.6 1.2
H 0.8 1.8 0.7

Bond lengths, start to saddle to product (Å; atoms in order): C2–C5 1.53, 2.10, 3.01


O=C=C=C1CCC1C=S → O=C=C1SCC2=C1CC2

15
reactant, positions in Å
O -2.7 -2.7 1.8
C -1.9 -2.0 1.2
C -0.9 -1.5 0.6
C -0.5 -0.4 -0.0
C -1.2 0.9 -0.3
C 0.3 1.5 -0.5
C 0.8 0.0 -0.6
C 2.0 -0.3 0.2
S 3.4 -1.0 -0.4
H -1.8 1.3 0.5
H -1.7 0.9 -1.3
H 0.6 2.0 0.5
H 0.5 2.1 -1.3
H 0.9 -0.3 -1.6
H 1.9 -0.1 1.3

15
transition state, 46.1 kcal/mol above the reactant
O -2.5 -3.4 0.5
C -1.8 -2.5 0.4
C -0.8 -1.7 0.2
C -0.5 -0.4 0.1
C -1.3 0.9 0.0
C 0.0 1.7 -0.1
C 0.7 0.3 0.0
C 2.1 -0.0 0.0
S 2.7 -1.6 0.3
H -1.9 1.1 0.9
H -2.0 1.0 -0.8
H 0.3 2.4 0.7
H 0.2 2.2 -1.1
H 1.7 -0.1 -1.1
H 2.8 0.8 0.0

15
product, -17.0 kcal/mol relative to the reactant
O -1.8 -3.5 0.7
C -1.0 -2.6 0.5
C -0.2 -1.6 0.3
C -0.4 -0.2 0.2
C -1.4 0.9 0.2
C -0.2 1.8 -0.2
C 0.6 0.6 -0.2
C 1.9 -0.1 -0.3
S 1.6 -1.9 0.1
H -1.9 1.1 1.1
H -2.2 0.8 -0.6
H 0.0 2.6 0.5
H -0.3 2.3 -1.2
H 2.3 -0.0 -1.4
H 2.7 0.3 0.3

Bond lengths, start to saddle to product (Å; atoms in order): C7–H14 1.09, 1.52, 2.16; C3–S9 4.41, 3.52, 1.80; C8–H14 2.13, 1.19, 1.09


CC(=C=O)OC=S → CC(=O)C(=O)C=S ([1,3] shift of a group)

11
reactant, positions in Å
C -0.9 -0.0 -1.2
C -0.4 0.4 0.1
C -1.1 0.7 1.2
O -1.8 0.9 2.1
O 1.0 0.6 0.3
C 1.7 -0.5 0.7
S 3.3 -0.5 0.9
H -0.5 0.7 -2.0
H -0.5 -1.0 -1.5
H -2.0 -0.1 -1.2
H 1.1 -1.4 0.9

11
transition state, 42.0 kcal/mol above the reactant
C -0.8 0.5 -1.4
C -0.4 -0.3 -0.2
C -0.5 0.1 1.1
O -1.2 0.4 2.1
O 0.8 -1.0 -0.3
C 1.2 -0.7 1.1
S 2.5 0.3 1.4
H -0.1 1.3 -1.6
H -0.9 -0.2 -2.2
H -1.8 0.9 -1.2
H 1.0 -1.6 1.7

11
product, -20.6 kcal/mol relative to the reactant
C -0.8 0.6 -1.4
C -0.0 -0.4 -0.6
C -0.2 -0.3 0.9
O -1.2 -0.1 1.4
O 0.6 -1.3 -1.1
C 1.0 -0.5 1.8
S 2.5 0.1 1.4
H -0.3 1.6 -1.3
H -0.8 0.4 -2.4
H -1.8 0.7 -1.0
H 0.9 -1.0 2.7

Bond lengths, start to saddle to product (Å; atoms in order): O5–C6 1.35, 1.46, 2.97; C3–C6 3.10, 1.90, 1.49